Calculated reactions (electronic energies, gas phase; relative to separate molecules; machine-learned potential)

product, barrier (kcal/mol)

**O=C1O[C@@H](F)[C@]1(Cl)Br**
O=C=C(Cl)Br.O=CF	54 ± 1


**Cn1cnnc1.O=NC1=CCS1**
CN1C=[N+]=N[C@@H]1[C@@H]1CS/C1=N/[O-]	20 ± 1
C=[N+]1C=NN=C1.[O-]/N=C1\CCS1	42 ± 2
O/N=C1/SCC1Cn1cnnc1	44 ± 1
CN1CN=NC1C1=C(N=O)SC1	63 ± 2